Loss of propene, calculated reaction energy (electronic energies, gas phase; products apart; closed-shell steps only; from a machine-learned potential, ±0.6 kcal/mol)

(reaction energy; kcal/mol)
CCCNC#CCCl>>C=CC.N=C=CCCl  5.8
CC(C)C(=C=S)C(N)Br>>C=CC.NC(Br)C#CS  43.5
C=C(Cl)C(C)(CCC)OC>>C=CC.CO/C(C)=C(\C)Cl  21.6
C=C(C)C(N)[SiH2]C>>C=CC.C[SiH2]C=N  24.3
C=C(N)P(CCC)OC[SiH3]>>C/C(N)=P/OC[SiH3].C=CC  22.1
CCCNC(=O)C(C)F>>C=CC.CC(F)C(N)=O  20.0
C#CC(C)(C)OC(C)C>>C#CC(C)(C)O.C=CC  17.5
C=C(CCCC)NCO>>C=C(C)NCO.C=CC  23.7
CCCC([SiH3])/C(N)=C/[SiH3]>>C=CC.N/C(=C\[SiH3])C[SiH3]  22.3
CCCC(C)N=C=S>>C/C=N/C=S.C=CC  45.7
CCCNC(=C=O)CC>>C=CC.CCC(=N)C=O  5.8
C=C(NOC(C)C)N[SiH2]C>>C=C(NO)N[SiH2]C.C=CC  21.5